Calculated reactions (gas phase, no zero-point energy; relative to separate molecules; closed-shell steps only; machine-learned potential)

# C=C(/C=C(\N)C(C)=N)OBC

| product | barrier (kJ/mol) | kind |
|---|---|---|
| CBO/C(C)=C/C(=N)C(C)=N | 145 ± 3 | [1,5] hydrogen shift |
| C=C(CC(=N)C(C)=N)OBC | 300 ± 3 | [1,3] hydrogen shift |
| C=C([NH-])C(=[NH2+])/C=C(/C)OBC | 385 ± 3 | [1,6] hydrogen shift |
| C.C=C(/C=C(\N)C#N)OBC | 443 ± 3 | loss of methane |


# C=C(S)C1(N)CC1=O

| product | barrier (kJ/mol) | kind |
|---|---|---|
| C=C([O-])C(=[NH2+])C(=C)S | 31 ± 2 | ring opening |
| C=C(N)C(=C)S.[C-]#[O+] | 113 ± 2 | retro-[2+1] cycloaddition |
| CC(=S)C1(N)CC1=O | 225 ± 2 | [1,3] hydrogen shift |


# C=N[Si](C)(C)Cl.S=C1CSNO1

| product | barrier (kJ/mol) | kind |
|---|---|---|
| C[Si](C)(Cl)NCN1OC(=S)CS1 | 125 ± 4 | addition |
| CN(SC1=CSNO1)[Si](C)(C)Cl | 167 ± 4 | addition |


# C=C[C@](C)(C#N)[C@H](C)O

| product | barrier (kJ/mol) | kind |
|---|---|---|
| C/C=C(\C)C#N.CC=O | 175 ± 3 | loss of acetaldehyde |
| C=CC(C)C#N.CC=O | 363 ± 3 | loss of acetaldehyde |
| C.C=CC(C)(C#N)C=O | 391 ± 3 | loss of methane |


# C=CN(C)C1ON1C=O

| product | barrier (kJ/mol) | kind |
|---|---|---|
| C=CN(C)C(=O)N1CO1 | 281 ± 3 |  |


# C=C(C#CC)C(C)(C)O

| product | barrier (kJ/mol) | kind |
|---|---|---|
| C=C=C=CC.CC(C)=O | 223 ± 2 | loss of acetone |
| C=C(C)O.C=C=C=CC | 296 ± 2 |  |
| C=C=C=C(C)C(C)(C)O | 303 ± 2 | [1,5] hydrogen shift |
| C=C(C)C(=C)C#CC.O | 305 ± 2 | loss of water |
| CC#C[C@]1(C)C[C@@]1(C)O | 322 ± 8 |  |
| CC#C[C@]1(C)C[C@]1(C)O | 333 ± 8 |  |
| C=C1/C(=C\C)OC1(C)C | 335 ± 2 |  |
| CC1=C=C(C)C(C)(C)O1 | 419 ± 2 |  |


# CC=C=N/C(C)=N\C#CCl

| product | barrier (kJ/mol) | kind |
|---|---|---|
| C/C=C1/N=C(C)N=C=C1Cl | 67 ± 3 | ring closure (ring of 6) |
| C=C=NC#CCl.CCC#N | 236 ± 3 |  |
| CC#C/N=C(/C)NC#CCl | 246 ± 3 | [1,5] hydrogen shift |
| C=CC1=NC1(C)NC#CCl | 269 ± 3 |  |
| C=C(N=C=CC)N=C=CCl | 308 ± 3 | [1,5] hydrogen shift |


# C1NC2=NOC12.CC(O)(F)S

| product | barrier (kJ/mol) | kind |
|---|---|---|
| C[C@](O)(F)S[C@@]12NC[C@@H]1ON2 | 120 ± 4 | addition |


# C=N/C(N)=C\N.F/C=C1/NCS1

| product | barrier (kJ/mol) | kind |
|---|---|---|
| N/C=C(/N)[N-]CC(F)C1=[NH+]CS1 | 79 ± 9 | addition |


# C/C=C/[C@](C)(Cl)[C@@H](C)S

| product | barrier (kJ/mol) | kind |
|---|---|---|
| CC/C=C(/C)Cl.CC=S | 188 ± 3 |  |
| CC[C@H]1S[C@H](C)[C@@]1(C)Cl | 224 ± 9 |  |
| C[C@H]1C[C@](C)(Cl)[C@@H](C)S1 | 232 ± 9 |  |
| C=CS.CC/C=C(/C)Cl | 263 ± 3 |  |
| CC[C@H]1C[C@@H](S)[C@@]1(C)Cl | 327 ± 9 |  |


# C[C@H]1[C@H](N)NN1C

| product | barrier (kJ/mol) | kind |
|---|---|---|
| CC(C=N)N(C)N | 233 ± 2 |  |


# CC[C@H](C)[C@H](C)OC

| product | barrier (kJ/mol) | kind |
|---|---|---|
| C=CC(C)CC.CO | 290 ± 1 | loss of methanol |
| C=CCC.CCOC | 358 ± 8 |  |
| CCC(CC)C(C)O | 468 ± 9 |  |